Calculated reactions, lowest barriers found (gas phase, no zero-point energy; reactants and products apart; closed-shell steps only; from a machine-learned potential)

product, reaction energy, barrier (eV)

C#CC1=CCC1.NC#CN=S
C#C[C@]12CC[C@H]1C(N)=C=NS2	-1.91 ± 0.09	0.43 ± 0.09  ([4+2] cycloaddition)

CC(=O)C(C)(N)C(=O)N(C)S
CN1S[C@](C)(O)[C@@](C)(N)C1=O	-0.35 ± 0.03	1.60 ± 0.03
C/C(N)=C(/[O-])[N+](C)=S.CC=O	1.65 ± 0.04	2.24 ± 0.03  (loss of acetaldehyde)
C=C(O)C(C)(N)C(=O)N(C)S	0.62 ± 0.03	3.10 ± 0.03  ([1,3] hydrogen shift)
C=C(C(C)=O)C(=O)N(C)S.N	0.71 ± 0.03	3.15 ± 0.03  (loss of ammonia)
C[SH+]/N=C(\[O-])C(C)(N)C(C)=O	0.82 ± 0.03	3.62 ± 0.09  ([1,2] shift of a group)
C=NS.CC(=O)C(C)(N)[C]O	3.33 ± 0.03	4.48 ± 0.03

C[C@]1(F)S[C@@H]1C=N
C=C(F)S/C=C\N	0.24 ± 0.02	2.11 ± 0.02
C/C(F)=[S+]/[CH-]C=N	1.66 ± 0.02	2.17 ± 0.09  (ring opening)
C/C(F)=C(/S)C=N	0.00 ± 0.02	2.43 ± 0.09
C=C(F)C(S)C=N	0.27 ± 0.02	2.44 ± 0.02
CC(=S)C(F)C=N	0.08 ± 0.02	2.81 ± 0.02
CC1(F)S/C1=C/N	0.43 ± 0.02	2.85 ± 0.02  ([1,3] hydrogen shift)
CC1=C(C=N)S1.F	1.59 ± 0.02	3.01 ± 0.02  (loss of hydrogen fluoride)

CC(O)PN.O=NC(S)CO
CCO.NPSC(CO)N=O	-0.52 ± 0.03	2.20 ± 0.04
CC(ON=O)PN.OCCS	0.13 ± 0.03	2.32 ± 0.03

CC(C)=C(C)/C(O)=C/N
C=C(C)/C(C)=C(/O)CN	0.05 ± 0.03	1.56 ± 0.03  ([1,5] hydrogen shift)
CC(C)C1(C)O/C1=C\N	0.92 ± 0.03	2.92 ± 0.03
C=C(C)C(C)=C=CN.O	1.16 ± 0.03	3.30 ± 0.03  (loss of water)

CCC1(C)[SH+][BH2-]C1=O
CCC1(C)OC12[BH2-][SH+]2	0.86 ± 0.02	1.42 ± 0.02
CCC1(C)[O+]=C1[BH2-]S	1.13 ± 0.02	1.42 ± 0.02  ([1,4] shift of a group)
CC[C@](C)(S)[C@H]1BO1	-0.41 ± 0.02	2.16 ± 0.02
C=C.CC1=C(O)[BH2-][SH+]1	1.50 ± 0.02	2.72 ± 0.03  (loss of ethylene)
CCC1(C)[SH+][BH-]=C1O	0.83 ± 0.03	3.32 ± 0.02
CCC(C)[SH+][BH-]=C=O	0.57 ± 0.02	3.40 ± 0.03

CCC(C)(C=N)/C(F)=C(\C)N
CC[C@]1(C)[C@@H](N)[C@]1(F)C(C)=N	0.33 ± 0.03	2.24 ± 0.03
C#N.CC/C(C)=C(/F)C(C)N	0.44 ± 0.03	2.43 ± 0.03  (loss of hydrogen cyanide)
C/C(N)=C(/F)[C@]1(C)CN[C@@H]1C	0.46 ± 0.03	3.58 ± 0.09
CCC1(/C(F)=C(\C)N)CNC1	0.58 ± 0.03	3.74 ± 0.09

CB(O)C1=C(F)CNCC1
C=C/C(B(C)O)=C(/F)CN	0.69 ± 0.03	3.05 ± 0.03
CB1O[C@]12CCNC[C@@H]2F	1.19 ± 0.03	3.24 ± 0.03